Loss of ammonia, calculated (gas phase, no zero-point energy; products apart; closed-shell steps only; ±0.6 kcal/mol)

reaction energy, barrier in kcal/mol
C[C@@H]1CN=C[C@H]1N>>CC1=CC=NC1.N  7.3  73.2
CC(=N)[C@@H]1C=C[C@@H](N)O1>>CC(=N)c1ccco1.N  -2.0  56.2
CC(NN)SN(C)C>>CC(=N)SN(C)C.N  -20.3  86.1
NO[C@@H]1C[C@H]2C(=O)N2C1>>N.O=C1CC2C(=O)N2C1  -34.4  71.9
CC(N)(N)PCNSBr>>CC(=N)PCNSBr.N  14.6  54.6
CC(N)CCCP>>C=CCCCP.N  16.5  73.1
CCC(N)(N)CC(N)NC>>CCC(N)(N)/C=C/NC.N  13.2  71.5
C[SiH2]/C(C)=C/P(C)N>>C=C(/C=P/C)[SiH2]C.N  26.9  49.5
C=C(C#CN)C(N)(N)O>>C=C(C#CN)C(=N)O.N  5.2  55.3
CN[C@](C)(CO)[C@](C)(N)NC>>C/N=C(/C)C(C)(CO)NC.N  14.3  62.7
COO[C@@H](C)[C@@H](N)O>>COOC(C)C=O.N  13.7  41.5
C=C(C#CN)C(N)(N)O>>C=C(C#CN)C(N)=O.N  -6.7  40.6